[3,3] sigmatropic shift, calculated barrier and reaction energy (gas phase, electronic energies; closed-shell steps only; machine-learned potential, ±0.6 kcal/mol)

barrier, reaction energy in kcal/mol
C=NCC1(F)C=CC[SiH2]1 | C=NCC1C=C(F)[SiH2]C1 | 34.2 | -0.1
C/C=C1\CP2C(=S)CCC12C | CC1=C2CP=C(CC1)SC2C | 36.4 | +35.9
C#CCC/C(O)=C\C(N)=O | C=C=CC(C(=C)O)C(N)=O | 40.0 | +2.0
C=CCC/C(O)=C/C(=O)OC | C=CCC(C(=C)O)C(=O)OC | 41.1 | +11.6
C=C(C)OC(CC)N=N | CC/C=N\NCC(C)=O | 42.1 | -17.1
CC=C=COCC(=N)Cl | C=C(Cl)N/C(C=O)=C/C | 43.9 | -24.7
C=C(OC)OC(=O)C#N | COC(=O)CN=C=C=O | 44.3 | +24.5
C=NN(CC)C(C)/C(Cl)=C/C | C/C=C(\Cl)C(C)C/N=N\CC | 47.7 | +0.8
N#CCC/C(O)=C/F | C=C=NC(F)C(=C)O | 57.8 | +27.9
C=C(O)CNC(C)=O | C=C(O)COC(C)=N | 64.5 | +16.3
C=C=C1OC=NOC1Cl | C=C1/C(=C/Cl)OC1N=O | 68.4 | +15.9
CC(=O)OC/C(O)=C/CF | C=C(O)C(CF)OC(C)=O | 78.5 | +2.5